Computed reactant, transition state and product (gas phase, electronic energies; ±0.6 kcal/mol)

CC(C)(C)[SH+]CCF → CC(C)C[SH+]CCF

Start (Å)
C -0.2 -1.8 0.2
S 0.4 -0.3 1.0
C 0.1 -3.0 1.1
F -0.5 -4.1 0.5
H -1.3 -1.7 0.1
H 0.2 -1.9 -0.8
H 1.7 -0.4 0.7
H 1.1 -3.1 1.3
H -0.4 -2.9 2.1
C 0.4 0.7 -1.6
C -0.0 1.1 -0.2
C 0.8 2.3 0.4
C -1.5 1.4 -0.1
H 0.3 1.6 -2.2
H -0.2 -0.1 -2.0
H 1.5 0.5 -1.7
H 0.6 3.2 -0.2
H 1.9 2.1 0.3
H 0.5 2.5 1.4
H -1.7 2.2 -0.7
H -1.8 1.6 0.9
H -2.1 0.5 -0.5

Saddle point (Å), 39.5 kcal/mol above the start
C 0.2 -1.8 0.8
S 0.8 -0.5 1.8
C 0.4 -3.2 1.5
F -0.2 -4.1 0.7
H -0.9 -1.6 0.7
H 0.6 -1.8 -0.2
H 2.1 -0.7 1.7
H 1.4 -3.4 1.6
H -0.1 -3.2 2.5
C 0.2 1.0 -2.1
C -0.3 1.6 -0.8
C 0.6 1.8 0.3
C -1.8 1.7 -0.6
H -0.3 1.5 -2.9
H -0.1 -0.0 -2.1
H 1.3 1.1 -2.2
H 0.2 2.8 -0.7
H 1.7 1.7 0.1
H 0.2 2.2 1.2
H -2.2 2.2 -1.4
H -2.0 2.3 0.4
H -2.2 0.7 -0.5

Product (Å), 5.6 kcal/mol from the start
C 1.0 -1.7 -0.0
S 0.3 -0.4 1.1
C 0.9 -3.1 0.6
F 1.4 -4.0 -0.3
H 0.4 -1.6 -0.9
H 2.0 -1.4 -0.3
H 1.3 -0.4 2.0
H 1.5 -3.1 1.5
H -0.1 -3.3 0.9
C -1.0 0.8 -1.5
C -0.5 1.7 -0.5
C 0.7 1.2 0.3
C -1.6 2.1 0.5
H -1.8 1.3 -2.1
H -1.5 -0.1 -1.1
H -0.2 0.5 -2.2
H -0.1 2.6 -0.9
H 1.6 1.0 -0.4
H 1.1 1.8 1.1
H -2.4 2.6 -0.0
H -1.2 2.8 1.3
H -2.0 1.3 1.0

Bond lengths, start to saddle to product (Å; atoms in order): S2–C11 1.86, 3.52, 2.77; C12–H17 1.09, 1.41, 2.08; S2–C12 2.66, 2.74, 1.83; C11–H17 2.13, 1.25, 1.09